Calculated reactions (gas phase, electronic energies; relative to separate molecules; closed-shell steps only; ±1 kcal/mol)

reactant: C/C([S:4][CH3:3])=[CH:5]\F.FC12[CH-][S+]1N2C[N:2]=[CH2:1]
product: CC(=[S:4])[CH:5](F)[CH2:1][N:2](CN1[S+]2[CH-]C12F)[CH3:3]
bonds: broken C3–S4; formed C1–C5, N2–C3
barrier: 70.4 kcal/mol
reaction energy: -20.5 kcal/mol